Calculated reactions and barriers (electronic energies, gas phase; products apart; machine-learned potential)

ClC12CCC(=[N:1]1)[O:2][CH2:3]2 → ClC12CCC(=[O:2])[N:1]1[CH2:3]2 ([1,3] shift of a group): broken O2–C3; formed N1–C3; ΔE -67.4 ± 0.6 kcal/mol   activation energy 21.5 ± 0.6 kcal/mol

Cl[C:1]12CC[C:2](=[N:3]1)[O:4][CH2:5]2 → Cl[CH:1](CC[C:2]#[N:3])[CH:5]=[O:4] (rearrangement): broken C1–N3, C2–O4, C5–H6; formed C1–H6; ΔE -79.3 ± 0.6 kcal/mol   activation energy 26.0 ± 0.6 kcal/mol

ClC12CC[C:1](=[N:2]1)[O:3][CH2:4]2 → ClC1([CH:4]=[O:3])CC[C:1][NH:2]1 (rearrangement): broken C1–O3, C4–H5; formed N2–H5; ΔE -39.5 ± 0.6 kcal/mol   activation energy 46.7 ± 2.1 kcal/mol

ClC12COC(=[N:2]1)[CH2:1]C2 → ClC12COC(=[CH:1]C1)[NH:2]2 ([1,3] hydrogen shift): broken C1–H3; formed N2–H3; ΔE -1.1 ± 0.6 kcal/mol   activation energy 50.6 ± 2.1 kcal/mol


CCC1=C(O)[C:1](C)(CO)[C:2]1=O → CCC(/C(O)=[C:1](\C)CO)=[C:2]=O (ring opening): broken C1–C2; ΔE 9.7 ± 0.5 kcal/mol   activation energy 28.9 ± 0.5 kcal/mol

CCC1=C(O)[C:1](C)(CO)[C:2]1=O → CCC(/C(O)=[C:1](/C)CO)=[C:2]=O (ring opening): broken C1–C2; ΔE 11.9 ± 0.5 kcal/mol   activation energy 30.7 ± 0.5 kcal/mol

CCC1=[C:1]([OH:2])[C:3](C)(CO)C1=O → CCC(C(=O)[CH:3](C)CO)=[C:1]=[O:2] (rearrangement): broken C1–C3, O2–H4; formed C3–H4; ΔE -6.5 ± 0.5 kcal/mol   activation energy 68.8 ± 0.5 kcal/mol

CCC1=[C:1](O)[C:2](C)([CH2:3]O)[C:4]1=O → CCC([CH:1](O)/[C:2](C)=[CH:3]/O)=[C:4]=O (rearrangement): broken C2–C4, C3–H5; formed C1–H5; ΔE 12.0 ± 0.5 kcal/mol   activation energy 80.7 ± 0.6 kcal/mol

CCC1=C(O)[C:1](C)(C[OH:2])[C:3]1=O → CCC1=C(O)[CH:1](C)C[O:2][C:3]1=O (rearrangement): broken C1–C3, O2–H4; formed C1–H4, O2–C3; ΔE -27.7 ± 0.5 kcal/mol   activation energy 84.4 ± 0.5 kcal/mol


N#C[C:1]1=[N:2][C:3]1=N → N#C[C:1]#[N:2].[NH+]#[C-:3] (retro-[2+1] cycloaddition): broken C1–C3, N2–C3; ΔE -15.8 ± 0.4 kcal/mol   activation energy 16.9 ± 0.4 kcal/mol


C[C@H:2](N=[CH2:1])[C@:3](C)(O)C#[C:4]C → C/[CH:2]=N/[CH2:1][C:4](C)=C=[C:3](C)O ([3,3] sigmatropic shift): broken C2–C3; formed C1–C4; ΔE -3.3 ± 0.7 kcal/mol   activation energy 34.5 ± 0.7 kcal/mol

CC#C[C@](C)([C@H](C)[N:2]=[CH2:1])[OH:3] → CC#C[C@]1(C)[C@H](C)[NH:2][CH2:1][O:3]1 (rearrangement): broken O3–H4; formed C1–O3, N2–H4; ΔE -8.5 ± 0.7 kcal/mol   activation energy 50.2 ± 0.7 kcal/mol

C=N[C@@H](C)[C@](C)([OH:1])[C:2]#[C:3]C → C=N[C@@H](C)[C@]1(C)[O:1]/[C:2]1=[CH:3]/C (rearrangement): broken O1–H4; formed O1–C2, C3–H4; ΔE 6.4 ± 0.7 kcal/mol   activation energy 79.3 ± 0.7 kcal/mol

C=N[C@@H](C)[C@:1](C)([OH:2])[C:3]#CC → C=NC(C)[C:1](C)=[O:2].CC#[CH:3] (fragmentation): broken C1–C3, O2–H4; formed C3–H4; ΔE 13.4 ± 0.7 kcal/mol   activation energy 82.6 ± 0.7 kcal/mol